Calculated reactions (gas phase, no zero-point energy; closed-shell steps only; ±0.6 kcal/mol)

CCC(=C=[NH:2])C#[CH:1] → CCC(=C=[CH2:1])C#[N:2] ([1,5] hydrogen shift): broken N2–H3; formed C1–H3; Ea = 56 kcal/mol

C#C[C:1](CC)=[C:2]=[NH:3] → C#C[C:1]1(CC)[CH:2]=[N:3]1 (rearrangement): broken N3–H4; formed C1–N3, C2–H4; Ea = 63 kcal/mol


CCNNC[CH:1]([OH:2])[O:3][NH2:4] → CCNNC[CH:1]=[O:2].[O-:3][NH3+:4] (fragmentation): broken C1–O3, O2–H5; formed N4–H5; Ea = 26 kcal/mol

CCNN[CH2:1][CH:2](ON)[OH:3] → CCNN/[CH:1]=[CH:2]/ON.[OH2:3] (loss of water): broken C1–H4, C2–O3; formed O3–H4; Ea = 70 kcal/mol